Loss of hydrogen chloride: 12 computed examples (gas phase, no zero-point energy; products apart; closed-shell steps only; from a machine-learned potential, ±2 kJ/mol)

reaction energy in kJ/mol
CC(F)(Cl)CC=N → C=C(F)CC=N.Cl: 92
CC[C@H](F)[C@@H](C)Cl → C/C=C(\F)CC.Cl: 74
C[C@H]1COC[C@H]1Cl → CC1C=COC1.Cl: 63
C[C@]1(N)O[C@H](F)C[C@@]1(O)Cl → C[C@]1(N)O[C@H](F)C=C1O.Cl: 68
PC(Cl)=C=CCl → C#CC(=P)Cl.Cl: 60
CC(C)(Br)OCCCl → C=COC(C)(C)Br.Cl: 71
C/C(Cl)=C(\C)C(C)N → C=C=C(C)C(C)N.Cl: 128
C[C@H](Cl)[C@H](C)SCCN → C=CC(C)SCCN.Cl: 91
ClC1COON1 → Cl.O=C/C=[NH+]\[O-]: -148
CC1(Cl)NN=CCO1 → CC1=NN=CCO1.Cl: 61
C=N[C@](C)(Cl)[C@@H](CC)CO → CCC(C=O)/C(C)=N\C.Cl: 42
C[C@H](Cl)[C@H](C)SCCN → C/C=C(\C)SCCN.Cl: 75